[R]CC(O)(O)C#CC (loss of water): calculated barriers for 5 substituents R (gas phase, no zero-point energy; products apart; lowest routes found; from a machine-learned potential, ±0.5 kcal/mol)

R = carboxymethyl: CC#CC(O)(O)CCC(=O)O → CC#CC(=O)CCC(=O)O.O

| R | barrier (kcal/mol) | reaction energy (kcal/mol) |
|---|---|---|
| H | 44 | 5 |
| cyanomethyl | 44 | 6 |
| carboxy | 45 | 9 |
| 4-fluorophenyl | 46 | 8 |
| carboxymethyl | 46 | 7 |